Easiest reactions found, calculated (gas phase, no zero-point energy; relative to separate molecules; products apart, ions in contact; closed-shell steps only; from a machine-learned potential)

**C=C(C)/C(CCO)=N/CC**
  C=C(C)C(=C)NCC.C=O   activation energy 184 ± 3 kJ/mol, energy change 86 ± 3 kJ/mol
  CCN1CC(C)=C1CCO   activation energy 206 ± 3 kJ/mol, energy change 62 ± 3 kJ/mol
  CC/N=C1\CC(O)C1(C)C   activation energy 260 ± 9 kJ/mol, energy change -1 ± 3 kJ/mol
  CC/N=C1\C(CO)C1(C)C   activation energy 307 ± 9 kJ/mol, energy change 82 ± 3 kJ/mol
  C=C/C(=N\CC)C(=C)C.O   activation energy 312 ± 3 kJ/mol, energy change 50 ± 3 kJ/mol
  C=C(C)/C(C)=N/CC.C=O   activation energy 399 ± 3 kJ/mol, energy change 73 ± 3 kJ/mol

**C=C(N)C(=S)COC**
  COCC1=C(N)CS1   activation energy 131 ± 2 kJ/mol, energy change 15 ± 2 kJ/mol
  CO/C=C(\[S-])C(C)=[NH2+]   activation energy 189 ± 2 kJ/mol, energy change 0 ± 2 kJ/mol
  C=[O+]C/C([S-])=C(\C)N   activation energy 189 ± 9 kJ/mol, energy change 138 ± 9 kJ/mol
  C=C(N)C(=C)S.C=O   activation energy 191 ± 2 kJ/mol, energy change 49 ± 2 kJ/mol
  COC/C(S)=C1\CN1   activation energy 261 ± 9 kJ/mol, energy change 128 ± 2 kJ/mol
  C/C(N)=C1/COCS1   activation energy 262 ± 9 kJ/mol, energy change -66 ± 2 kJ/mol
  COCC1SCC1=N   activation energy 337 ± 9 kJ/mol, energy change 0 ± 2 kJ/mol

**C[C@H]1C[C@H](S)O1.S=CNS**
  C[C@H]1C[C@H](S[C@@H](S)NS)O1   activation energy 111 ± 3 kJ/mol, energy change -42 ± 3 kJ/mol

**CC(Br)SC=N.CCC1=CON1C**
  C#N.CC([S-])Br.CCC1=[N+](C)OC1   activation energy 185 ± 4 kJ/mol, energy change 73 ± 4 kJ/mol

**C[C@]1(ON)CCS[C@]1(O)S**
  CC1(ON)CCSC1=S.O   activation energy 145 ± 3 kJ/mol, energy change 4 ± 3 kJ/mol
  CC(CCS)(ON)C(O)=S   activation energy 145 ± 3 kJ/mol, energy change 14 ± 3 kJ/mol
  CC1(ON)CCSC1=O.S   activation energy 182 ± 3 kJ/mol, energy change -4 ± 3 kJ/mol
  CC(CCS)(ON)C(=O)S   activation energy 202 ± 3 kJ/mol, energy change 5 ± 3 kJ/mol
  C=C1CCSC1(O)S.NO   activation energy 281 ± 3 kJ/mol, energy change 89 ± 3 kJ/mol
  CC(CCSC(O)=S)ON   activation energy 344 ± 3 kJ/mol, energy change 10 ± 3 kJ/mol

**C#CC(O)(CC)CC**
  C=C.C=C=C(O)CC   activation energy 248 ± 1 kJ/mol, energy change 106 ± 1 kJ/mol
  C#C.CCC(=O)CC   activation energy 321 ± 2 kJ/mol, energy change 48 ± 1 kJ/mol
  CCC1(CC)C=C1O   activation energy 348 ± 9 kJ/mol, energy change 80 ± 1 kJ/mol
  C#CC(=O)CC.CC   activation energy 377 ± 1 kJ/mol, energy change 50 ± 1 kJ/mol

**NC(N)NC1CNOC1**
  N.N/C=N/C1CNOC1   activation energy 225 ± 3 kJ/mol, energy change 20 ± 3 kJ/mol
  NCC(C=O)NC(N)N   activation energy 235 ± 9 kJ/mol, energy change -146 ± 3 kJ/mol

**C[C@]1(C(=O)Cl)C[C@H]1O**
  C/C(CC=O)=C(/O)Cl   activation energy 66 ± 2 kJ/mol, energy change 8 ± 2 kJ/mol
  C[C@]12C[C@H]1OC2=O.Cl   activation energy 162 ± 2 kJ/mol, energy change 90 ± 2 kJ/mol
  C[C@]12C[C@H]1O[C@]2(O)Cl   activation energy 282 ± 2 kJ/mol, energy change 105 ± 2 kJ/mol
  CC(=C=O)C(O)CCl   activation energy 285 ± 2 kJ/mol, energy change 25 ± 2 kJ/mol
  CC1(C(=O)Cl)C=C1.O   activation energy 322 ± 2 kJ/mol, energy change 152 ± 2 kJ/mol

**C=N/C=C(\O)CCC**
  C=[NH+]/C=C(\[O-])CCC   activation energy 77 ± 2 kJ/mol, energy change 44 ± 2 kJ/mol
  CCCC(=O)/C=N\C   activation energy 153 ± 2 kJ/mol, energy change 7 ± 2 kJ/mol
  CCCC1(O)C=NC1   activation energy 239 ± 2 kJ/mol, energy change 63 ± 2 kJ/mol
  C/N=C\[C@]1(O)C[C@H]1C   activation energy 339 ± 2 kJ/mol, energy change 86 ± 2 kJ/mol

**ClC1=CCN=C1.N=C(CN)NO**
  NC/C(=N/O)N[C@H]1CN=C[C@@H]1Cl   activation energy 173 ± 4 kJ/mol, energy change -88 ± 4 kJ/mol
  ClC1=C[N-]CC1.N=C(CN)[NH+]=O   activation energy 191 ± 9 kJ/mol, energy change 136 ± 9 kJ/mol
  N/C=C(/NO)N[C@H]1CN=C[C@@H]1Cl   activation energy 205 ± 4 kJ/mol, energy change -22 ± 4 kJ/mol

**C=NC1C/C1=N\C(=O)Cl**
  C=C1C=NCN1C(=O)Cl   activation energy 70 ± 3 kJ/mol, energy change -211 ± 3 kJ/mol
  O=C(Cl)/N=C1/C=NCC1   activation energy 95 ± 3 kJ/mol, energy change -194 ± 3 kJ/mol
  C=NC1C=C1/N=C(\O)Cl   activation energy 181 ± 3 kJ/mol, energy change 62 ± 3 kJ/mol

**CC12CCON1CCS2**
  C=C1CCON1CCS   activation energy 203 ± 3 kJ/mol, energy change 81 ± 3 kJ/mol
  CC1(CCO)N=CCS1   activation energy 235 ± 3 kJ/mol, energy change -124 ± 3 kJ/mol
  CC1=CCON1CCS   activation energy 243 ± 3 kJ/mol, energy change 77 ± 3 kJ/mol
  C=CN1OCCC1(C)S   activation energy 335 ± 9 kJ/mol, energy change 80 ± 3 kJ/mol
  C1CC2CSCCN2O1   activation energy 362 ± 3 kJ/mol, energy change 8 ± 3 kJ/mol